Easiest reactions found, calculated (electronic energies, gas phase; products apart; machine-learned potential)

From C=CP(O)CC(C)(C#N)CO
→ C=CP(O)CC(C)=C=N.C=O: reaction energy +193 ± 3 kJ/mol; barrier 222 ± 3 kJ/mol
→ C=CP1CC(C)(CO)C(=N)O1: reaction energy -23 ± 3 kJ/mol; barrier 261 ± 3 kJ/mol
→ C=C/P=C/C(C)(C#N)CO.O: reaction energy +137 ± 3 kJ/mol; barrier 267 ± 3 kJ/mol
→ CC1(C#N)COCCP(O)C1: reaction energy -41 ± 3 kJ/mol; barrier 284 ± 3 kJ/mol
→ C=C1C(=N)C(C)(CO)CP1O: reaction energy -26 ± 3 kJ/mol; barrier 379 ± 3 kJ/mol
→ C=CP(O)CC(C)C#N.C=O: reaction energy +83 ± 3 kJ/mol; barrier 394 ± 3 kJ/mol
→ N#CC1(CO)CCCP(O)C1: reaction energy -88 ± 3 kJ/mol; barrier 419 ± 3 kJ/mol

* * *

From C=C=C(O)/C=C1\NNCN1C
→ CC1=C(O)C1C1=NNCN1C: reaction energy +32 ± 3 kJ/mol; barrier 165 ± 3 kJ/mol
→ C=C1C(O)=CC2N(C)CNN12: reaction energy -93 ± 3 kJ/mol; barrier 310 ± 3 kJ/mol
→ C=C=C(O)CC(=N)N(C)C=N: reaction energy -113 ± 3 kJ/mol; barrier 423 ± 9 kJ/mol